Halogen transfer, calculated (gas phase, no zero-point energy; relative to the pair in contact; products in contact; from a machine-learned potential, ±3 kJ/mol)

(barrier, reaction energy; kJ/mol)
- C[C+](C)C.O/C=C\CF → C=CC=[OH+].CC(C)(C)F: 3, -83
- CC#[O+].O/C=C\CCl → C=CC=[OH+].CC(=O)Cl: 10, -61
- CC#[O+].O/C=C/CF → C=CC=[OH+].CC(=O)F: 13, -71
- C=[OH+].O/C=C/c1ccc(C(F)(F)F)cc1 → OCF.[OH+]=CC=c1ccc(=C(F)F)cc1: 14, -71
- C=[O+]C.O/C=C/C(F)F → COCF.[OH+]=C/C=C/F: 32, -16
- O/C=C\CCl.O=[N+]=O → C=CC=[OH+].O=[N+]([O-])Cl: 33, -43
- C=[OH+].O/C=C/C(F)F → OCF.[OH+]=C/C=C/F: 33, -34
- C=[O+]C.O/C=C\C(F)(F)F → COCF.[OH+]=CC=C(F)F: 43, 5
- C=[OH+].O/C=C\C(F)(F)F → OCF.[OH+]=CC=C(F)F: 46, -24
- CC#[O+].O/C=C/C(F)(F)F → CC(=O)F.[OH+]=CC=C(F)F: 56, -67